[R]C=CCCl with cyanomethanide (hydrogen transfer between molecules): computed barriers for 5 substituents R (electronic energies, gas phase; relative to the pair in contact; lowest routes found; ±0.6 kcal/mol)

R = chloro: Cl/C=C/CCl.[CH2-]C#N → CC#N.Cl/C=[C-]/CCl

barrier, kcal/mol
CC(C)(C)/C=C/CCl.[CH2-]C#N → CC#N.CC(C)(C)/C=[C-]/CCl: 23
CC/C=C/CCl.[CH2-]C#N → CC#N.CC/C=[C-]/CCl: 22
Cl/C=C/CCl.[CH2-]C#N → CC#N.Cl/C=[C-]/CCl: 17
C=CCCl.[CH2-]C#N → C=[C-]CCl.CC#N: 22
ClC/C=C/C1CC1.[CH2-]C#N → CC#N.ClC/[C-]=C/C1CC1: 25